Computed reactions and their energies (gas phase, no zero-point energy; products apart; closed-shell steps only; machine-learned potential, ±0.03 eV)

N[C@@H]1CCC[C@H]([NH:1][N+]([O-])=[O:2])C1 → N[C@@H]1CCC[C@H](/[N:1]=[N+](\[O-])[OH:2])C1 ([1,3] hydrogen shift): broken N1-H3; formed O2-H3; reaction energy 0.33 eV

N[C@@H]1CCC[C@H:1]([NH:2][N+:3]([O-])=[O:4])C1 → NC1CCC[C:1](=[NH:2])C1.O=[N:3][OH:4] (fragmentation): broken C1-H5, N2-N3; formed O4-H5; reaction energy 0.00 eV

N[C@@H]1CCC[C@H:1]([NH:2][N+]([O-])=[O:3])C1 → N[C@@H]1CCC[C@H:1]([O:3][N+]([O-])=[NH:2])C1 ([1,3] shift of a group): broken C1-N2; formed C1-O3; reaction energy 0.54 eV

N[C@@H]1CCC[C@H:1]([NH:3][N+:4]([O-])=[O:5])[CH2:2]1 → NC(CCC[CH:1]=[NH:3])[CH2:2][O:5][N:4]=O (rearrangement): broken C1-C2, N3-N4; formed C2-O5; reaction energy 0.44 eV

C1CCC(C(N=[N+]=[N-:2])=[O:1])CC1 → C1CCC(c2nn[n:2][o:1]2)CC1 (ring closure (ring of 5)): formed O1-N2; reaction energy 0.56 eV

[N-]=[N+:4]=[N:3][C:2](=O)[CH:1]1CCCCC1 → N#[N:4].O=[C:2]=[N:3][CH:1]1CCCCC1 (loss of nitrogen): broken C1-C2, N3-N4; formed C1-N3; reaction energy -2.37 eV

O=[C:2]([CH:1]1CCCCC1)[N:3]=[N+]=[N-:4] → O=[C:2]=[C:1]1CCCCC1.[N+](=[N-:3])=[NH:4] (fragmentation): broken C1-H5, C2-N3; formed N4-H5; reaction energy 1.57 eV